Calculated reactions, lowest barriers found (electronic energies, gas phase; reactants and products apart; closed-shell steps only)

From [BH3-]O[N+](=O)/C=C/C(=O)O
→ BO/[N+]([O-])=C\CC(=O)O: energy change -1.74 ± 0.03 eV; barrier 0.85 ± 0.03 eV

From N=NC(CN)C(=N)O
→ N#N.NC/C=C(/N)O: energy change -2.11 ± 0.02 eV; barrier 0.69 ± 0.02 eV
→ N=C=O.NC/C=N/N: energy change -0.06 ± 0.02 eV; barrier 1.24 ± 0.02 eV
→ N=NC(CN)C(N)=O: energy change -0.59 ± 0.02 eV; barrier 1.49 ± 0.02 eV
→ C=N.N=C(O)/C=N/N: energy change 0.67 ± 0.02 eV; barrier 1.54 ± 0.02 eV
→ C=N.N=N/C=C(\N)O: energy change 1.04 ± 0.02 eV; barrier 1.95 ± 0.02 eV

From CSC(=O)C[SiH3]
→ C=C(O[SiH3])SC: energy change 0.03 ± 0.02 eV; barrier 1.39 ± 0.02 eV
→ C=C=O.CS[SiH3]: energy change 0.96 ± 0.02 eV; barrier 1.85 ± 0.02 eV
→ CS/C(O)=C/[SiH3]: energy change 0.81 ± 0.02 eV; barrier 2.75 ± 0.02 eV
→ COC(=S)C[SiH3]: energy change 0.59 ± 0.02 eV; barrier 2.77 ± 0.02 eV

From C=CO.Fc1ccc[nH]1
→ O[C@H]1C[C@]2(F)C=C[C@H]1N2: energy change -0.53 ± 0.03 eV; barrier 1.23 ± 0.03 eV
→ O=CCC1(F)CC=CN1: energy change -0.88 ± 0.03 eV; barrier 1.50 ± 0.03 eV
→ O=CCC1CC=C(F)N1: energy change -0.63 ± 0.03 eV; barrier 1.55 ± 0.03 eV
→ C[C@H](O)[C@H]1C=CN=C1F: energy change -0.67 ± 0.03 eV; barrier 1.63 ± 0.03 eV
→ O=CC[C@H]1C=CN[C@@H]1F: energy change -0.80 ± 0.03 eV; barrier 1.72 ± 0.03 eV
→ C=C(O)C1(F)C=CCN1: energy change -0.50 ± 0.03 eV; barrier 2.29 ± 0.03 eV

From C1=CCC=C1.CC#Cc1ccc[nH]1
→ CC1=C(c2ccc[nH]2)[C@H]2C=C[C@@H]1C2: energy change -1.40 ± 0.04 eV; barrier 0.97 ± 0.04 eV
→ CC#C[C@]12C=C[C@H](N1)[C@@H]1C=CC[C@@H]12: energy change 0.02 ± 0.04 eV; barrier 1.20 ± 0.04 eV
→ CC#CC1=C[C@H]2[C@@H](N1)[C@@H]1C=C[C@H]2C1: energy change -0.24 ± 0.04 eV; barrier 1.24 ± 0.04 eV

From O=C(CC1CCC1)SCBr
→ C=C.C=CCC(=O)SCBr: energy change 1.03 ± 0.03 eV; barrier 2.96 ± 0.09 eV
→ C1=CCC1.C=C(O)SCBr: energy change 2.09 ± 0.03 eV; barrier 3.02 ± 0.03 eV
→ O/C(=C/C1CCC1)SCBr: energy change 0.80 ± 0.03 eV; barrier 3.15 ± 0.03 eV

From N#CCSC(=O)CCCO
→ N#CCS/C(O)=C/CCO: energy change 0.47 ± 0.03 eV; barrier 3.28 ± 0.03 eV
→ OCCCC1(O)N=C=CS1: energy change 3.09 ± 0.09 eV; barrier 3.71 ± 0.03 eV
→ C=O.CCC(=O)SCC#N: energy change 0.81 ± 0.03 eV; barrier 4.10 ± 0.03 eV
→ N#CC=S.O=CCCCO: energy change 1.64 ± 0.03 eV; barrier 5.11 ± 0.03 eV

From CSC(=O)Cc1ccncc1
→ O=C1CC2=CC(CS1)N=CC2: energy change 1.93 ± 0.03 eV; barrier 3.92 ± 0.03 eV
→ CSC(=O)/C=C1/C=CN=CC1: energy change 1.07 ± 0.03 eV; barrier 4.02 ± 0.03 eV
→ CSC(=O)CC1=CC=N[C]C1: energy change 3.63 ± 0.09 eV; barrier 4.33 ± 0.03 eV